Easiest reactions found, calculated (gas phase, no zero-point energy; products apart; closed-shell steps only; ±3 kJ/mol)

reaction, reaction energy, barrier (kJ/mol)
CO/C=C/C(=O)CN(C)O>>C/N=C/C(=O)/C=C/OC.O,-93,246
CO/C=C/C(=O)CN(C)O>>C=NC.CO/C=C/C(=O)O,-122,253
CO/C=C/C(=O)CN(C)O>>C=NCC(=O)/C=C/OC.O,-84,267
CO/C=C/C(=O)CN(C)O>>CO/C=C/C(O)=C/N(C)O,34,280